Lowest calculated barriers found (electronic energies, gas phase; reactants and products apart; closed-shell steps only; from a machine-learned potential)

reaction, barrier, reaction energy (kcal/mol)
C=N/C(C=O)=C1/NC1Cl>>N=C1C(C=O)=NCC1Cl,32.3 ± 0.7,-46.2 ± 0.6
NC1CCS1>>N=CCCS,35.5 ± 0.4,+1.6 ± 0.4
NC1CCS1>>N/C=C/CS,50.8 ± 0.4,+1.9 ± 0.3
NC1CCS1>>C=C.NC=S,58.9 ± 0.4,+13.6 ± 0.4
NC1CCS1>>C1=CSC1.N,73.2 ± 0.4,+21.5 ± 0.3
NC1CCS1>>CCSC=N,96.6 ± 0.4,-3.2 ± 0.4
CC1(F)CO1.CCC1C=C1O>>CC1(F)CO1.CCC1CC1=O,46.2 ± 0.8,-22.3 ± 0.8
CC1(F)CO1.CCC1C=C1O>>C[C@@H](C[C@@](C)(O)F)[C@@H]1C=C1O,63.4 ± 0.8,-40.7 ± 0.8
NC1(N)CC2(CC2)C(=O)O1>>N=C(N)CC1(C(=O)O)CC1,23.8 ± 0.7,-0.9 ± 0.7
NC1(N)CC2(CC2)C(=O)O1>>NC(=O)CC1(C(N)=O)CC1,46.1 ± 0.7,-9.2 ± 0.7
NC1(N)CC2(CC2)C(=O)O1>>CCC1=CC(N)(N)OC1=O,77.3 ± 2.1,-8.9 ± 0.7
NC1(N)CC2(CC2)C(=O)O1>>CC1(C(=O)OC(=N)N)CC1,86.2 ± 0.7,+7.4 ± 0.7
C=CC1=CN1.FC([SiH3])P>>C=C[C-]1C[NH+]1[SiH2]C(F)P,16.7 ± 0.6,-21.9 ± 0.6
C=CC1=CN1.FC([SiH3])P>>FC(P)[SiH2]C/C=C1\CN1,29.9 ± 0.7,-56.7 ± 0.6
C=CC1=CN1.FC([SiH3])P>>C/C=C1/[CH-][NH+]1[SiH2]C(F)P,39.9 ± 0.6,-23.5 ± 0.6
C=CC1=CN1.FC([SiH3])P>>C/C=C1\N[C@@H]1[SiH2][C@@H](F)P,40.6 ± 0.6,-58.5 ± 0.6
C=C(C)CCC(Cl)CC>>C=C(C)C/C=C/CC.Cl,54.9 ± 0.6,+19.8 ± 0.6
C=C(C)CCC(Cl)CC>>C=C(C)CC/C=C\C.Cl,56.8 ± 0.6,+20.9 ± 0.6
CC#C[C@@H]1CCS[C@]1(N)C=N>>CC#C[C@@H]1CCS[C@@H](N)C1=N,37.9 ± 0.8,-1.0 ± 0.8
CC#C[C@@H]1CCS[C@]1(N)C=N>>CC#CC(CCS)C(=N)C=N,47.5 ± 2.1,+15.4 ± 0.8
CC#C[C@@H]1CCS[C@]1(N)C=N>>CC#CC1=C(C=N)SCC1.N,57.7 ± 0.8,+9.2 ± 0.8
CC#C[C@@H]1CCS[C@]1(N)C=N>>CC=C=CCCSC(=N)C=N,63.3 ± 0.8,+15.4 ± 0.8
CC#C[C@@H]1CCS[C@]1(N)C=N>>CC=C=CCCSC(N)=C=N,72.7 ± 0.8,+33.0 ± 0.8
CC#C[C@@H]1CCS[C@]1(N)C=N>>C[C@@H]1C=C2CCS[C@@]2(C=N)N1,90.6 ± 0.9,-18.8 ± 0.8
C=C(C)OC1=NP1C>>C=C=C.CP1NC1=O,56.9 ± 0.6,+23.2 ± 0.6
C=C(C)OC1=NP1C>>C=PC(=N)OC(=C)C,66.9 ± 0.7,-4.3 ± 0.6
C=C(C)OC1=NP1C>>C=C=C.CP1N=C1O,73.5 ± 0.6,+29.7 ± 0.6
COC(N)OCC=O>>CO[C@@H]1N[C@@H](O)CO1,33.2 ± 0.6,-8.5 ± 0.6
COC(N)OCC=O>>CO[C@@H]1N[C@H](O)CO1,37.6 ± 0.6,-6.8 ± 0.6
COC(N)OCC=O>>COC=N.O=CCO,49.3 ± 0.6,+8.8 ± 0.6
COC(N)OCC=O>>CO.N=COCC=O,56.8 ± 0.6,+13.3 ± 0.6
COC(N)OCC=O>>COC(N)O/C=C/O,73.2 ± 0.6,+9.9 ± 0.6
NCC(F)C1=CCC=N1>>NCC(F)C1=NCC=C1,28.5 ± 0.6,-1.9 ± 0.6
NCC(F)C1=CCC=N1>>C=N.F/C=C1\CCC=N1,56.4 ± 0.6,+27.3 ± 0.6
NCC(F)C1=CCC=N1>>C=N.F/C=C1/CCC=N1,58.0 ± 0.6,+30.2 ± 0.6
NCC(F)C1=CCC=N1>>F[C@@H]1CN[C@H]2CCN=C12,59.2 ± 0.7,+0.4 ± 0.6
NCC(F)C1=CCC=N1>>F.N/C=C/C1=CCC=N1,64.0 ± 0.6,+5.0 ± 0.6
NCC(F)C1=CCC=N1>>C=C(F)C1=CCC=N1.N,72.8 ± 0.6,+12.1 ± 0.6
NCC(F)C1=CCC=N1>>F[C@@H]1CN[C@@H]2CC=N[C@@H]12,108.8 ± 0.6,+10.8 ± 0.6
C=CSCCS.NCN1CC1Cl>>C[C@@H](NCN1C[C@H]1Cl)SCCS,57.1 ± 0.8,-18.1 ± 0.8
C=C(O[SiH2]C)N(CC)SC>>C=S.CC/N=C(\C)O[SiH2]C,35.5 ± 0.7,+5.1 ± 0.7
C=C(O[SiH2]C)N(CC)SC>>C=S.CC/N=C(/C)O[SiH2]C,37.8 ± 0.7,+8.6 ± 0.7
C=C(O[SiH2]C)N(CC)SC>>C=C.C[SiH2]O/C(C)=N/SC,53.4 ± 0.8,+6.8 ± 0.7